Computed reactant, transition state and product (electronic energies, gas phase; from a machine-learned potential, ±0.6 kcal/mol)

COC1(C)COCS1 → CO/C(C)=C\OCS

Start (Å)
C 2.011 -0.411 -0.606
O 1.394 -0.276 0.663
C -0.003 -0.122 0.678
C -0.360 0.076 2.138
C -0.500 1.032 -0.201
O -0.689 0.564 -1.520
C -1.492 -0.582 -1.445
S -0.883 -1.575 -0.032
H 1.916 0.497 -1.202
H 3.060 -0.605 -0.406
H 1.580 -1.247 -1.160
H 0.141 0.967 2.514
H -1.435 0.180 2.259
H -0.018 -0.779 2.718
H -1.444 1.408 0.208
H 0.233 1.835 -0.232
H -1.391 -1.139 -2.371
H -2.537 -0.314 -1.270

Saddle point (Å), 57.1 kcal/mol above the start
C 1.621 -0.869 -0.710
O 1.391 -0.232 0.585
C 0.359 0.436 0.899
C 0.301 0.805 2.337
C -0.764 0.830 0.046
O -0.641 0.607 -1.304
C -1.363 -0.614 -1.768
S -1.580 -1.848 -0.504
H 1.564 -0.129 -1.496
H 2.611 -1.293 -0.607
H 0.838 -1.629 -0.817
H 1.197 1.367 2.605
H -0.585 1.393 2.552
H 0.288 -0.109 2.929
H -1.569 0.156 0.465
H -1.029 1.868 0.276
H -0.741 -0.959 -2.592
H -2.319 -0.273 -2.162

Product (Å), 18.5 kcal/mol from the start
C 1.742 -1.108 -0.124
O 1.697 0.028 0.732
C 0.558 0.764 0.782
C 0.568 1.669 1.969
C -0.467 0.777 -0.080
O -0.516 0.089 -1.273
C -1.776 -0.465 -1.546
S -2.209 -1.915 -0.545
H 1.774 -0.814 -1.171
H 2.652 -1.635 0.144
H 0.877 -1.747 0.046
H 1.429 2.336 1.921
H -0.337 2.269 2.009
H 0.651 1.085 2.885
H -1.405 -2.771 -1.185
H -1.313 1.422 0.122
H -1.775 -0.737 -2.596
H -2.570 0.260 -1.357

Changing bonds at start, saddle and product (Å; atoms numbered as listed): C3–S8 1.84, 3.31, 4.07; C5–H15 1.10, 1.13, 3.83; S8–H15 3.05, 2.23, 1.34